[3+2] cycloaddition: 10 computed examples (electronic energies, gas phase; relative to separate molecules; machine-learned potential)

reaction energy in kcal/mol
- C=[N+]=[N-].Nc1ccccc1 → NC1=C[C@@H]2N=NC[C@@H]2C=C1: -4.3 ± 0.7
- COC=[N+]=[N-].O=P(O)(O)O → COC1N=NP(O)(O)(O)O1: -11.7 ± 0.7
- C=CO.N#CC=[N+]=[N-] → N#C[C@@H]1N=NC[C@@H]1O: -31.1 ± 0.6
- C=CN(C)C.[N-]=[N+]=CCO → CN(C)[C@@H]1C[C@@H](CO)N=N1: -36.7 ± 0.7
- C=CC=[N+]=[N-].C=[N+](C)[O-] → CN1CC(C=[N+]=[N-])CO1: -25.3 ± 0.6
- [N-]=[N+]=CO.c1ccncc1 → O[C@@H]1N=NN2C=CC=C[C@H]12: -8.5 ± 0.7
- C=P.[N-]=[N+]=Cc1cccs1 → c1csc(C2CPN=N2)c1: -40.7 ± 0.7
- C=[N+]=[N-].O=COO → OOC1N=NCO1: -11.6 ± 0.5
- BO.[N-]=[N+]=CCF → FCC1N=N[BH2-][OH+]1: 1.6 ± 0.5
- C=P.C=[N+]=[N-] → C1N=NCP1: -40.2 ± 0.4